Computed reactions, easiest found (gas phase, no zero-point energy; products apart)

{"reactant": "CCN/C=N/OCC", "reactions_kcal_mol": [{"product": "CC/N=C/NOCC", "barrier": 50.5, "reaction_energy": 7.2, "error": 0.6, "type": "[1,3] hydrogen shift"}, {"product": "C=C.CCONC=N", "barrier": 58.3, "reaction_energy": 28.7, "error": 0.6, "type": "loss of ethylene"}, {"product": "CCON(C=N)CC", "barrier": 76.0, "reaction_energy": 3.6, "error": 0.6, "type": "[1,3] shift of a group"}]}
{"reactant": "C=CBC1(S)COP1", "reactions_kcal_mol": [{"product": "C=C/[BH-]=C(/S)P[O+]=C", "barrier": 47.9, "reaction_energy": 46.4, "error": 2.1, "type": "ring opening"}]}
{"reactant": "[BH3-]C(C=[OH+])C(=O)OC", "reactions_kcal_mol": [{"product": "BC(CO)C(=O)OC", "barrier": 7.2, "reaction_energy": -9.5, "error": 0.6, "type": "[1,3] hydrogen shift"}, {"product": "[BH3-][C@H]1/C(=[O+]/C)O[C@@H]1O", "barrier": 35.8, "reaction_energy": 34.1, "error": 0.6, "type": "ring closure (ring of 4)"}]}